Computed reactions, easiest found (electronic energies, gas phase; relative to separate molecules; closed-shell steps only; ±0.8 kcal/mol)

# COn1cccc1

| product | barrier (kcal/mol) | reaction energy (kcal/mol) | kind |
|---|---|---|---|
| COC1C=CC=N1 | 46.0 | -20.8 | [1,5] shift of a group |


# Cn1[c-][n+](C)cc1Oc1ccccc1

| product | barrier (kcal/mol) | reaction energy (kcal/mol) | kind |
|---|---|---|---|
| Cc1nc(Oc2ccccc2)cn1C | 58.4 | -35.2 | [1,2] shift of a group |


# C/C(O)=C(\N)Cl.SC1C2=C1C2

| product | barrier (kcal/mol) | reaction energy (kcal/mol) | kind |
|---|---|---|---|
| C[C@](O)(C(=N)Cl)[C@]12C[C@H]1[C@@H]2S | 2.0 | -80.0 | addition |